Loss of hydrogen fluoride, calculated barrier and reaction energy (gas phase, no zero-point energy; products apart; closed-shell steps only; ±0.6 kcal/mol)

(barrier, reaction energy; kcal/mol)
CSCNC(=O)C(N)F → CSCNC(=O)C=N.F: 44.7, 12.3
NCC(=O)NCF → C=NC(=O)CN.F: 54.6, 26.0
C=C1CCC(F)C1(O)O → C=C1CCC(O)C1=O.F: 60.8, 4.9
C[C@]1(S)[C@H](F)CN=CC1(F)F → CC1(S)C=CN=CC1(F)F.F: 66.6, 10.7
COC1=C(F)NCOC1 → COC1=C=NCOC1.F: 81.8, 49.1